Calculated reactions (gas phase, no zero-point energy; from a machine-learned potential, ±3 kJ/mol)

Reactions of CNOC(C)(Br)NO
→ Br.CNO/C(C)=N\O: activation energy 76 kJ/mol
→ CC(=O)NO.CNBr: activation energy 137 kJ/mol
→ CNOC(C)(O)NBr: activation energy 148 kJ/mol
→ C=N.CC(O)(Br)NO: activation energy 250 kJ/mol